Calculated reactions, lowest barriers found (electronic energies, gas phase; reactants and products apart; closed-shell steps only; from a machine-learned potential)

NNC[SiH3].ON1C=CSC1

| product | barrier (kcal/mol) | reaction energy (kcal/mol) | kind |
|---|---|---|---|
| NN(C[SiH3])C1CN(O)CS1 | 46 ± 1 | -26 ± 1 | addition |

---

C#CN(CC)CCC

| product | barrier (kcal/mol) | reaction energy (kcal/mol) | kind |
|---|---|---|---|
| C=C=NCC.C=CC | 49 ± 1 | +5 ± 1 | loss of propene |
| C=C.C=C=NCCC | 49 ± 1 | +6 ± 1 | loss of ethylene |
| CCN1[C]CCCC1 | 57 ± 1 | -7 ± 1 |  |
| C=[C-]/[N+](=C/CC)CC | 61 ± 1 | +25 ± 1 | [1,4] hydrogen shift |
| C#CNCCC.C=C | 77 ± 1 | +22 ± 1 | loss of ethylene |

---

COC1=CC1

| product | barrier (kcal/mol) | reaction energy (kcal/mol) | kind |
|---|---|---|---|
| C=C[C]OC | 30 ± 1 | +6 ± 1 | ring opening |
| C#CCOC | 74 ± 2 | -15 ± 1 |  |
| CC1CC1=O | 81 ± 1 | -33 ± 1 | [1,3] shift of a group |
| COC1C=C1 | 88 ± 1 | -1 ± 1 | [1,3] hydrogen shift |

---

FC(F)(F)C1=CC1

| product | barrier (kcal/mol) | reaction energy (kcal/mol) | kind |
|---|---|---|---|
| FCC=C=C(F)F | 71 ± 1 | +3 ± 1 |  |
| FC1(F)[C@@H]2C[C@@]21F | 80 ± 1 | +10 ± 1 |  |
| F.FC(F)=C1C=C1 | 85 ± 1 | +37 ± 1 | loss of hydrogen fluoride |

---

CNC1CCC1.N#CC1=NNS1

| product | barrier (kcal/mol) | reaction energy (kcal/mol) | kind |
|---|---|---|---|
| C[NH+](/C(C#N)=N\N[S-])C1CCC1 | 40 ± 2 | -13 ± 1 |  |

---

C/C=C1/C=CO1.CCONCN

| product | barrier (kcal/mol) | reaction energy (kcal/mol) | kind |
|---|---|---|---|
| CCONCNC1C=C(CC)O1 | 52 ± 1 | -27 ± 1 | addition |
| CCON(CN)[C@@H](C)[C@H]1C=CO1 | 80 ± 1 | -20 ± 1 | addition |